Calculated start, saddle point and product (gas phase, no zero-point energy; ±0.6 kcal/mol)

C=C1[C@@H](O)C[C@@H](C#N)[C@H]1Cl → OC1CC=C=NC/C1=C\Cl ([3,3] sigmatropic shift)

Reactant (Å):
C 1.32 0.58 1.80
C 0.39 0.52 0.85
C 0.59 0.93 -0.59
O 1.87 0.49 -1.01
C -0.58 0.25 -1.35
C -1.15 -0.81 -0.38
C -0.38 -2.06 -0.43
N 0.22 -3.04 -0.50
C -0.98 -0.09 0.97
Cl -1.23 -1.12 2.38
H 1.14 0.20 2.79
H 2.30 0.98 1.57
H 0.52 2.01 -0.70
H 2.05 0.86 -1.87
H -0.25 -0.18 -2.29
H -1.37 0.98 -1.56
H -2.19 -1.05 -0.58
H -1.74 0.69 1.02

Transition state (Å), 61 kcal/mol above it:
C 1.30 -0.49 1.34
C 0.34 0.45 0.91
C 0.44 1.03 -0.49
O 1.78 0.92 -0.93
C -0.58 0.26 -1.42
C -1.15 -0.93 -0.68
C -0.20 -1.79 -0.24
N 0.86 -2.05 0.25
C -0.95 0.38 1.34
Cl -1.44 -0.49 2.74
H 1.19 -0.91 2.33
H 2.30 -0.42 0.95
H 0.14 2.08 -0.46
H 1.83 1.29 -1.81
H -0.05 -0.03 -2.32
H -1.38 0.93 -1.70
H -2.20 -1.16 -0.65
H -1.72 1.05 0.97

Product (Å), at +42 kcal/mol:
C 0.98 -0.88 1.29
C 0.16 0.33 0.90
C 0.28 0.89 -0.52
O 1.65 0.77 -0.87
C -0.66 0.21 -1.55
C -0.88 -1.26 -1.27
C 0.08 -1.80 -0.55
N 1.08 -1.85 0.16
C -0.65 0.97 1.74
Cl -0.95 0.47 3.36
H 0.57 -1.37 2.17
H 2.00 -0.57 1.50
H 0.01 1.95 -0.48
H 1.75 1.02 -1.79
H -0.28 0.42 -2.55
H -1.63 0.70 -1.48
H -1.83 -1.74 -1.42
H -1.18 1.87 1.47

Bond lengths, start to saddle to product (Å; atoms in order): C6–C9 1.54, 2.43, 3.75; C1–N8 4.43, 1.95, 1.49


C=C1O[C@H](O)N(S)[C@H]1C → C=C(O)C(C)N(S)C=O

Reactant (Å):
C 0.70 -1.17 -1.73
C 0.53 -0.59 -0.55
O 1.58 -0.20 0.24
C 1.03 0.38 1.43
O 0.89 -0.60 2.41
N -0.29 0.85 1.08
S -0.28 2.44 0.48
C -0.75 -0.22 0.16
C -1.93 0.14 -0.72
H 1.69 -1.39 -2.10
H -0.16 -1.43 -2.33
H 1.69 1.19 1.73
H 1.70 -1.12 2.41
H 0.50 2.29 -0.62
H -1.03 -1.05 0.82
H -1.67 0.91 -1.43
H -2.24 -0.75 -1.26
H -2.76 0.48 -0.11

Transition state (Å), 33 kcal/mol above it:
C 0.67 -0.99 -1.86
C 0.69 -0.62 -0.57
O 1.73 -0.53 0.21
C 0.77 0.65 1.85
O 0.94 -0.49 2.49
N -0.23 0.88 1.00
S -0.20 2.43 0.26
C -0.62 -0.29 0.18
C -1.87 -0.05 -0.63
H 1.58 -1.30 -2.35
H -0.26 -1.02 -2.42
H 1.30 1.52 2.21
H 1.30 -1.05 1.74
H 0.79 2.15 -0.61
H -0.80 -1.09 0.90
H -1.71 0.68 -1.42
H -2.17 -0.99 -1.09
H -2.69 0.29 0.01

Product (Å), at -10 kcal/mol:
C 0.60 -0.88 -1.98
C 0.63 -0.80 -0.65
O 1.77 -1.12 0.03
C 0.56 0.80 2.11
O 0.89 -0.25 2.62
N -0.12 0.90 0.93
S -0.16 2.40 0.14
C -0.51 -0.34 0.22
C -1.84 -0.17 -0.49
H 1.46 -1.22 -2.53
H -0.29 -0.61 -2.53
H 0.78 1.78 2.55
H 1.60 -1.10 0.98
H 0.99 2.28 -0.55
H -0.63 -1.08 1.02
H -1.77 0.55 -1.30
H -2.16 -1.13 -0.89
H -2.59 0.17 0.22

Bond lengths, start to saddle to product (Å; atoms in order): O3–C4 1.43, 2.23, 3.08; O5–H13 0.96, 1.01, 1.98; O3–H13 2.36, 1.67, 0.97


C=C(COC=O)C(C)C → C=C(C)C(C)C.O=C=O (loss of carbon dioxide)

Reactant (Å):
C 1.39 1.62 0.51
C 0.49 0.63 0.51
C -0.94 0.96 0.79
O -1.83 0.49 -0.25
C -1.89 1.27 -1.34
O -2.50 0.95 -2.32
C 0.88 -0.81 0.26
C 0.17 -1.78 1.20
C 0.65 -1.22 -1.20
H 2.45 1.42 0.35
H 1.10 2.65 0.66
H -1.30 0.45 1.69
H -1.07 2.03 0.93
H -1.34 2.21 -1.23
H 1.96 -0.87 0.45
H 0.31 -1.50 2.24
H 0.56 -2.78 1.06
H -0.90 -1.81 0.99
H 1.17 -0.53 -1.88
H 1.04 -2.22 -1.37
H -0.41 -1.22 -1.45

Transition state (Å), 48 kcal/mol above it:
C 0.83 1.69 0.03
C 0.25 0.58 0.63
C -1.08 0.78 0.99
O -1.97 0.96 -0.87
C -1.23 1.52 -1.70
O -1.34 1.89 -2.85
C 0.83 -0.80 0.42
C 0.48 -1.75 1.56
C 0.37 -1.39 -0.92
H 1.79 1.62 -0.46
H 0.50 2.68 0.30
H -1.72 -0.03 1.28
H -1.42 1.77 1.22
H -0.13 1.71 -1.22
H 1.91 -0.68 0.39
H 0.79 -1.34 2.53
H 0.99 -2.70 1.43
H -0.59 -1.95 1.60
H 0.65 -0.75 -1.75
H 0.83 -2.36 -1.08
H -0.71 -1.51 -0.94

Product (Å), at -28 kcal/mol:
C 1.04 1.78 -0.14
C 0.29 0.67 0.54
C -0.77 0.92 1.31
O -3.18 0.27 -0.95
C -2.39 0.90 -1.53
O -1.62 1.53 -2.13
C 0.82 -0.73 0.29
C 0.37 -1.75 1.32
C 0.44 -1.20 -1.11
H 2.07 1.82 0.23
H 0.57 2.74 0.04
H -1.31 0.14 1.83
H -1.12 1.94 1.45
H 1.09 1.62 -1.22
H 1.91 -0.66 0.33
H 0.62 -1.43 2.33
H 0.86 -2.71 1.13
H -0.70 -1.92 1.27
H 0.73 -0.49 -1.88
H 0.92 -2.15 -1.34
H -0.64 -1.35 -1.17

Bond lengths, start to saddle to product (Å; atoms in order): C3–O4 1.44, 2.07, 3.37; C5–H14 1.10, 1.22, 3.57; C1–H14 3.29, 1.58, 1.09